Lowest calculated barriers found (gas phase, electronic energies; reactants and products apart; from a machine-learned potential)

Br.C=C/C=C\C
1. CC/C=C\CBr; activation energy 109 ± 2 kJ/mol, energy change -70 ± 2 kJ/mol
2. C/C=C/C(C)Br; activation energy 122 ± 2 kJ/mol, energy change -86 ± 2 kJ/mol
3. C/C=C\C(C)Br; activation energy 130 ± 2 kJ/mol, energy change -81 ± 2 kJ/mol
4. C=CC(Br)CC; activation energy 131 ± 2 kJ/mol, energy change -75 ± 2 kJ/mol
5. CC/C=C/CBr; activation energy 137 ± 2 kJ/mol, energy change -75 ± 2 kJ/mol
6. C=CCC(C)Br; activation energy 141 ± 2 kJ/mol, energy change -77 ± 2 kJ/mol
7. C/C=C\CCBr; activation energy 162 ± 2 kJ/mol, energy change -72 ± 2 kJ/mol

C=C(C)c1ccccc1.Cl
1. CC(C)=C1C=CC=CC1Cl; activation energy 122 ± 3 kJ/mol, energy change 49 ± 3 kJ/mol
2. C/C(CCl)=C1\C=CC=CC1; activation energy 167 ± 3 kJ/mol, energy change 61 ± 3 kJ/mol
3. C=C(C)C1(Cl)C=CCC=C1; activation energy 183 ± 3 kJ/mol, energy change 79 ± 3 kJ/mol
4. C=C(C)C1(Cl)C=CC=CC1; activation energy 188 ± 3 kJ/mol, energy change 79 ± 3 kJ/mol
5. C=C(C)C1=CCC(Cl)C=C1; activation energy 209 ± 3 kJ/mol, energy change 59 ± 3 kJ/mol
6. C=C(C)[C@@H]1C=CC=C[C@H]1Cl; activation energy 222 ± 3 kJ/mol, energy change 78 ± 3 kJ/mol

C/C=C\Cc1ccccc1.Cl
1. CCC(Cl)Cc1ccccc1; activation energy 149 ± 3 kJ/mol, energy change -89 ± 3 kJ/mol
2. CC(Cl)CCc1ccccc1; activation energy 153 ± 3 kJ/mol, energy change -88 ± 3 kJ/mol
3. C/C=C\CC1(Cl)C=CC=CC1; activation energy 191 ± 4 kJ/mol, energy change 60 ± 3 kJ/mol
4. C/C=C\CC1=CC=CCC1Cl; activation energy 197 ± 3 kJ/mol, energy change 57 ± 3 kJ/mol

C/C=C\C(F)(F)F.Cl
1. CC(Cl)CC(F)(F)F; activation energy 164 ± 2 kJ/mol, energy change -91 ± 2 kJ/mol
2. CCC(Cl)C(F)(F)F; activation energy 207 ± 2 kJ/mol, energy change -78 ± 2 kJ/mol

C/C=C/[Si](C)(C)C.Cl
1. CC(Cl)C[Si](C)(C)C; activation energy 129 ± 2 kJ/mol, energy change -79 ± 2 kJ/mol
2. CCC(Cl)[Si](C)(C)C; activation energy 150 ± 2 kJ/mol, energy change -71 ± 2 kJ/mol
3. C.C#C[Si](C)(C)C.Cl; activation energy 337 ± 3 kJ/mol, energy change 108 ± 2 kJ/mol
4. C/C=C/[Si](C)(C)CCl.[H][H]; activation energy 405 ± 2 kJ/mol, energy change 86 ± 2 kJ/mol

C/C=C\Br.Cl
1. CC(Cl)CBr; activation energy 169 ± 1 kJ/mol, energy change -86 ± 1 kJ/mol
2. CCC(Cl)Br; activation energy 181 ± 1 kJ/mol, energy change -70 ± 1 kJ/mol
3. Br.C/C=C\Cl; activation energy 251 ± 2 kJ/mol, energy change 6 ± 2 kJ/mol
4. C/C(Cl)=C\Br.[H][H]; activation energy 402 ± 2 kJ/mol, energy change 75 ± 1 kJ/mol

C=C(C)C(F)F.Cl
1. C=C(C)C(F)Cl.F; activation energy 163 ± 2 kJ/mol, energy change 5 ± 2 kJ/mol
2. CC(C)(Cl)C(F)F; activation energy 163 ± 2 kJ/mol, energy change -85 ± 2 kJ/mol
3. CC(CCl)C(F)F; activation energy 191 ± 2 kJ/mol, energy change -76 ± 2 kJ/mol
4. C.C=C(Cl)C(F)F; activation energy 382 ± 2 kJ/mol, energy change 32 ± 2 kJ/mol

C/C=C\C.Cl
1. CCC(C)Cl; activation energy 149 ± 1 kJ/mol, energy change -87 ± 1 kJ/mol
2. C=CC=C.Cl.[H][H]; activation energy 317 ± 2 kJ/mol, energy change 145 ± 1 kJ/mol
3. C.C/C=C\Cl; activation energy 361 ± 2 kJ/mol, energy change 10 ± 1 kJ/mol
4. C/C=C(\C)Cl.[H][H]; activation energy 383 ± 2 kJ/mol, energy change 65 ± 1 kJ/mol